Calculated reaction energies (gas phase, electronic energies; reactants and products apart; closed-shell steps only; from a machine-learned potential, ±2 kJ/mol)

reaction, reaction energy (kJ/mol)
C/C=N\CC(C)=C(C)C -> C=C1CNC(C)C1(C)C | -57
C/C=N\CC(C)=C(C)C -> C[C@@H]1N2C[C@]2(C)C1(C)C | 49
C/C=N\CC(C)=C(C)C -> CC/N=C\C(C)=C(C)C | -12
Fc1ncon1.O=C(O)Br -> O=C(Br)OC1NC(F)=NO1 | 25
Fc1ncon1.O=C(O)Br -> O=C(Br)OC1(F)N=CON1 | 16
Fc1ncon1.O=C(O)Br -> O=C(Br)OC1N=C(F)NO1 | 34
Fc1ncon1.O=C(O)Br -> O=C(O)N1OC=NC1(F)Br | 10
CC(=O)C(=S)C1=CCC1 -> C=CC(=C)C(=S)C(C)=O | -15
CC(=O)C(=S)C1=CCC1 -> C=C(O)C(=S)C1=CCC1 | 23
CC(=O)C(=S)C1=CCC1 -> CC(=O)/C(S)=C1/C=CC1 | 4
CC(=O)C(=S)C1=CCC1 -> C=C=O.S=C=C1CCC1 | 142
C/C=C(\C=O)COCO -> C=C(C=O)CC.O=CO | -52
C/C=C(\C=O)COCO -> C/C=C(\C=O)CO.C=O | 67
C/C=C(\C=O)COCO -> C[C@@H]1OCOC[C@H]1C=O | -39
C/C=C(\C=O)COCO -> CCC1(C=O)COCO1 | -26
C=[O+][O-].OCOc1ccccc1 -> OCO[C@@]12C=CC=C[C@@H]1COO2 | -156
C=[O+][O-].OCOc1ccccc1 -> OCOC1=C[C@@H]2OOC[C@@H]2C=C1 | -137
C=[O+][O-].OCOc1ccccc1 -> OCOC1=CC=C[C@@H]2COO[C@H]12 | -138
C=[O+][O-].OCOc1ccccc1 -> OCO[C@@]12C=CC=C[C@@H]1OOC2 | -124
C=[O+][O-].OCOc1ccccc1 -> OCOC1=C[C@@H]2COO[C@@H]2C=C1 | -134
C=CC=C.O=C(O)CCO -> OCCC1(O)CC=CCO1 | -28
C=CC=C.O=C(O)CCO -> C=CC(C)O/C(O)=C\CO | 67
C=CC=C.O=C(O)CCO -> C=CC(C)OCCC(=O)O | -55
C=CC=C.O=C(O)CCO -> C=C[C@@H](C)[C@H](CO)C(=O)O | -81
C=CC=C.O=C(O)CCO -> C=CCCO/C(O)=C\CO | 78
C=CC=C.O=C(O)CCO -> C=CCCOC(=O)CCO | -48